Loss of acetaldehyde, calculated (gas phase, electronic energies; products apart; closed-shell steps only; from a machine-learned potential)

reaction energy, barrier in kcal/mol
C=CO/C(CF)=C(\C)C(C)O | CC(=C=CF)C(C)O.CC=O | +19.0 ± 0.8 | 64.3 ± 0.8
C=C(C)N(C(F)=C=O)C(C)O | C=C(C)NC(F)=C=O.CC=O | +21.8 ± 0.8 | 53.1 ± 0.8
C[C@@H]1C=C(O[C@H](C)O)N1 | CC1CC(=O)N1.CC=O | -17.9 ± 0.6 | 23.3 ± 0.6
C[C@@H]1C=C(O[C@H](C)O)N1 | CC1C=C(O)N1.CC=O | +14.0 ± 0.6 | 48.5 ± 0.6
CC(=O)OCC(O)(O)OC(F)(F)F | CC=O.O=CC(O)(O)OC(F)(F)F | +36.1 ± 0.9 | 79.3 ± 0.9
C#CC[C@@H](CC)[C@H](C)O | C#CCCCC.CC=O | +14.2 ± 0.4 | 92.4 ± 0.4